Computed reactions and barriers (gas phase, electronic energies; relative to separate molecules; machine-learned potential)

reactant: CCC1C[CH2:3]C1.OC(C=[S:2])=[CH2:1]
product: CC[C@H]1C[C@@H:3]([S:2]/C=C(/O)[CH3:1])C1
bonds: broken C3-H4; formed C1-H4, S2-C3
barrier: 192 ± 9 kJ/mol
reaction energy: -83 ± 3 kJ/mol

reactant: C1CC(C[CH3:3])C1.OC(C=[S:2])=[CH2:1]
product: O/C(=C/[SH:2])[CH2:1][CH2:3]CC1CCC1
bonds: broken C3-H4; formed C1-C3, S2-H4
barrier: 235 ± 3 kJ/mol
reaction energy: -61 ± 3 kJ/mol